Calculated reactions, lowest barriers found (electronic energies, gas phase; reactants and products apart; closed-shell steps only)

# C/C(O)=C1/CNCO1
- C=NC/C(O)=C(/C)O: barrier 49 ± 1 kcal/mol, reaction energy 6 ± 1 kcal/mol
- C=NCC(=O)C(C)O: barrier 52 ± 1 kcal/mol, reaction energy -3 ± 1 kcal/mol
- CC(=O)C1=CNCO1.[H][H]: barrier 59 ± 1 kcal/mol, reaction energy 22 ± 1 kcal/mol  (loss of hydrogen)
- C.O=C=C1CNCO1: barrier 93 ± 1 kcal/mol, reaction energy 27 ± 1 kcal/mol  (loss of methane)

* * *

# C=CCN(O)S.N#CC1=C2SCN2O1
- C=CCN(S)OC(=N)C1=C2SCN2O1: barrier 48 ± 1 kcal/mol, reaction energy -14 ± 1 kcal/mol  (addition)

* * *

# CC(CC#N)C(Cl)=C=CO
- CC(C#CC=O)CC#N.Cl: barrier 33 ± 1 kcal/mol, reaction energy 13 ± 1 kcal/mol  (loss of hydrogen chloride)
- CC(CC#N)/C(Cl)=C/C=O: barrier 46 ± 1 kcal/mol, reaction energy -21 ± 1 kcal/mol  ([1,3] hydrogen shift)
- C[C@@H]1[C@@H](C#N)[C@]1(Cl)/C=C/O: barrier 50 ± 1 kcal/mol, reaction energy -2 ± 1 kcal/mol
- CCCC#N.O=CC#CCl: barrier 93 ± 1 kcal/mol, reaction energy 29 ± 1 kcal/mol
- CC(C=C=N)C(Cl)=C=CO: barrier 98 ± 1 kcal/mol, reaction energy 30 ± 1 kcal/mol

* * *

# C=C(F)OC(C)CN
- C=CCN.CC(=O)F: barrier 37 ± 1 kcal/mol, reaction energy -6 ± 1 kcal/mol
- C/C=C\N.CC(=O)F: barrier 38 ± 1 kcal/mol, reaction energy -12 ± 1 kcal/mol
- C[C@@H]1CN[C@@](C)(F)O1: barrier 50 ± 1 kcal/mol, reaction energy -27 ± 1 kcal/mol
- C/C=C\N.C=C(O)F: barrier 62 ± 1 kcal/mol, reaction energy 13 ± 1 kcal/mol
- C=C=O.CC(F)CN: barrier 65 ± 1 kcal/mol, reaction energy 8 ± 1 kcal/mol  (loss of ketene)

* * *

# CC(C)NC=O.N[C@@]12CN[C@@H]1N2
- CC(C)N.N[C@@]12CN(C=O)[C@@H]1N2: barrier 46 ± 1 kcal/mol, reaction energy 3 ± 1 kcal/mol

* * *

# CC(=N)OC=O.CC(=O)CC#N
- CC(=O)NC(C)(CC#N)OC=O: barrier 34 ± 1 kcal/mol, reaction energy -28 ± 1 kcal/mol
- CC(=O)C/C(=N/C=O)NC(C)=O: barrier 45 ± 1 kcal/mol, reaction energy -22 ± 1 kcal/mol
- C.C/C(=N/C(=O)CC#N)OC=O: barrier 70 ± 1 kcal/mol, reaction energy -3 ± 1 kcal/mol
- CC(=N)OC(=O)/N=C/CC(C)=O: barrier 82 ± 1 kcal/mol, reaction energy -9 ± 1 kcal/mol  (addition)

* * *

# PC#CC1CCCN1
- C#CP.C1=NCCC1: barrier 66 ± 1 kcal/mol, reaction energy 17 ± 1 kcal/mol
- PC#CC1[CH-]CC[NH2+]1: barrier 76 ± 1 kcal/mol, reaction energy 70 ± 1 kcal/mol  (hydrogen shift)
- P/C=C1\C2CCCN12: barrier 86 ± 1 kcal/mol, reaction energy 5 ± 1 kcal/mol
- C=NC(C#CP)CC: barrier 105 ± 1 kcal/mol, reaction energy 11 ± 1 kcal/mol
- CCC/N=C\C#CP: barrier 106 ± 1 kcal/mol, reaction energy 9 ± 1 kcal/mol

* * *

# C#CC(C)=O.C[C@@H]1N2O[C@]12N
- C#C[C@@](C)(O)N[C@]12ON1[C@H]2C: barrier 38 ± 1 kcal/mol, reaction energy -8 ± 1 kcal/mol  (addition)

* * *

# N#CCOC(=O)CC(=O)O
- C=C(O)OCC#N.O=C=O: barrier 35 ± 1 kcal/mol, reaction energy 18 ± 1 kcal/mol  (loss of carbon dioxide)
- N#CCO/C(O)=C/C(=O)O: barrier 68 ± 1 kcal/mol, reaction energy 9 ± 1 kcal/mol  ([1,3] hydrogen shift)
- N#CCO/C(O)=C\C(=O)O: barrier 68 ± 1 kcal/mol, reaction energy 21 ± 1 kcal/mol  ([1,3] hydrogen shift)
- O=C1CC(O)(O)N=C=CO1: barrier 73 ± 1 kcal/mol, reaction energy 54 ± 1 kcal/mol
- CC(=O)OCC#N.O=C=O: barrier 75 ± 1 kcal/mol, reaction energy -9 ± 1 kcal/mol  (loss of carbon dioxide)
- N=C1COC(=O)C=C(O)O1: barrier 78 ± 1 kcal/mol, reaction energy 24 ± 1 kcal/mol

* * *

# CC(=O)NOC(=O)CC(=O)O
- C/C(O)=N/OC(=O)CC(=O)O: barrier 34 ± 1 kcal/mol, reaction energy 0 ± 1 kcal/mol
- CN=C=O.O=C(O)CC(=O)O: barrier 40 ± 1 kcal/mol, reaction energy -25 ± 1 kcal/mol
- C=C(O)NOC(=O)CC(=O)O: barrier 70 ± 1 kcal/mol, reaction energy 21 ± 1 kcal/mol  ([1,3] hydrogen shift)
- CC(=O)NOC(C)=O.O=C=O: barrier 75 ± 1 kcal/mol, reaction energy -9 ± 1 kcal/mol  (loss of carbon dioxide)
- C.O=C=NOC(=O)CC(=O)O: barrier 83 ± 1 kcal/mol, reaction energy 28 ± 1 kcal/mol  (loss of methane)

* * *

# C=C1N[C@@]1(N[C@H](C)F)OP
- C=C([NH-])/C(=[NH+]/C(C)F)OP: barrier 13 ± 1 kcal/mol, reaction energy 1 ± 1 kcal/mol  (ring opening)
- C=C1N=C1NC(C)F.OP: barrier 47 ± 1 kcal/mol, reaction energy 12 ± 1 kcal/mol
- C[C@H](F)/[NH+]=C1/N[C@]1(C)P[O-]: barrier 49 ± 1 kcal/mol, reaction energy -1 ± 1 kcal/mol
- C=C1N/C1=N\C(C)F.OP: barrier 50 ± 1 kcal/mol, reaction energy 21 ± 1 kcal/mol
- C=C/N=C(/NC(C)F)OP: barrier 68 ± 1 kcal/mol, reaction energy -33 ± 1 kcal/mol

* * *

# SN=C=C=NOC1CC1
- N#C/C(=N/S)OC1CC1: barrier 14 ± 2 kcal/mol, reaction energy -76 ± 1 kcal/mol  ([1,3] shift of a group)